Lowest calculated barriers found (gas phase, electronic energies; products apart; ±1.8 kJ/mol)

**CCC#CC(C)(O)OC(C)C**

| product | barrier (kJ/mol) | reaction energy (kJ/mol) |
|---|---|---|
| CC(C)O.CCC#CC(C)=O | 187 | 32 |
| CC(C)=O.CCC=C=C(C)O | 191 | 22 |
| C#CCC.CC(=O)OC(C)C | 247 | -19 |
| C=CC.CCC#CC(C)(O)O | 289 | 73 |
| C.CCC#CC(=O)OC(C)C | 339 | -20 |
| CCC1=CC(C)(OC(C)C)O1 | 430 | -12 |